Isomers, calculated energies in kJ/mol (gas phase, no zero-point energy; best shapes found; ±3 kJ/mol)

N=C(C=O)/C=N/SCF < NC(=C=O)/C=N/SCF < NC1=CN(SCF)C1=O < [NH-]C(=C=O)/C=[NH+]/SCF
0, 18, 36, 156

CO[C@@]1(C)OCC[C@@H]1CC=S < CO[C@@]1(C)OCC[C@@H]1/C=C/S < CO[C@H](C)[C@@H](/C=C/S)CC=O < C=C[C@H](/C=C/S)[C@](C)(O)OC < COC(C)OCC/C=C/C=S < C=C(OC)OCC/C=C\CS
0, 1, 38, 52, 66, 91

CCN1CCNC1(C)C < C=C(C)N(CC)CCN < C=C([CH2-])[NH+](CC)CCN
0, 56, 267

COCC1(C=O)SS1 < COCSC(=S)C=O < COCC(=S)SC=O < COCC(C=O)=S=S
0, 11, 13, 32

CC1OPN(C#N)CN1C=O < C[C@@H]1OP2[C@@H](O)N1CN2C#N < C[C@@H]1OP2[C@H]3OC(=N)N2CN13 < C=CN1CN(C#N)P(O)C1O < CC1NC[N+](C#N)=P(=C[O-])O1 < CC1OP=C(O)N1CNC#N < CC1OP=C(O)N1CN=C=N < CC1O[P-][NH+](C#N)CN1C=O < CC1OP2C(O)[NH+]1[CH-]N2C#N
0, 3, 33, 34, 39, 87, 106, 198, 246

C[C@@]12CN[C@@H](C1)C2=S < CC1=C([S-])CC=[NH+]C1 < C[C@@]12C[NH2+][C@H]3[C@H]1[C@]32[S-]
0, 35, 168

CC1=CN(C)CC(=N)O1 < C/C(O)=C/N(C)CC#N < CC1=CN(C)C=C(N)O1 < C/C(=C/N(C)C)OC#N
0, 33, 47, 112

O=C1C(F)=NCC1F < OC1=C(F)CN=C1F < OC1=C(F)N=CC1F < FC1=NC[C@@]2(F)O[C@@H]12 < O=C/C(F)=N\C=C/F < O=C=C(F)/N=C\CF < [O-]C1=C(F)[NH+]=CC1F < O=C1[C@@H](F)N2C[C@]12F < C=N/C(F)=C1/OC1F
0, 16, 68, 75, 88, 145, 152, 159, 208

SC1=NCSC1Cl < SC(Cl)C1=NCS1 < C=NC(=S)C(S)Cl < C=N/C(S)=C(/S)Cl < C=N[C@@]1(S)S[C@@H]1Cl < C/N=C1/SC1(S)Cl
0, 81, 82, 107, 110, 135

CC(C)C(=S)N(C)O < CCCC(=S)N(C)O < C[C@@H]1C[C@]1(S)N(C)O < CC1CC1([S-])[NH+](C)O
0, 2, 105, 171